Lowest calculated barriers found (gas phase, electronic energies; relative to separate molecules)

{"reactant": "C/C(C#N)=C/O.CC#CNF", "reactions_kcal_mol": [{"product": "C/C=C(\\NF)C(C)(C#N)C=O", "barrier": 30.3, "reaction_energy": -41.5, "error": 0.8, "type": "addition"}]}


{"reactant": "C=CCCS(=O)(=O)C=C", "reactions_kcal_mol": [{"product": "O=S12=CCCC(CC1)O2", "barrier": 50.3, "reaction_energy": 20.3, "error": 0.7}, {"product": "O=S12=CCC(CC1)CO2", "barrier": 56.8, "reaction_energy": 21.7, "error": 0.6}, {"product": "C=C=S(=O)(O)CCC=C", "barrier": 65.5, "reaction_energy": 55.6, "error": 0.6, "type": "[1,3] hydrogen shift"}, {"product": "C=C1CC=S(=O)(O)CC1", "barrier": 72.5, "reaction_energy": 22.7, "error": 0.8}, {"product": "C=C=S1(=O)CCCCO1", "barrier": 80.9, "reaction_energy": 44.0, "error": 0.6}, {"product": "C=CCOS(=C)(=O)C=C", "barrier": 81.8, "reaction_energy": 56.5, "error": 0.7, "type": "[3,3] sigmatropic shift"}, {"product": "C=CS1(=O)=CCC(C)O1", "barrier": 84.7, "reaction_energy": 35.3, "error": 2.1}]}